Isomers, calculated energies in eV (gas phase, no zero-point energy; best shapes found; from a machine-learned potential, ±0.02 eV)

N/C=C/C=C/Cl  0.00
N=C/C=C/CCl  0.04
N=C/C=C\CCl  0.10
N[C@H]1C=C[C@@H]1Cl  0.58

CC(=O)COC(=O)F  0.00
CC(C=O)OC(=O)F  0.19
C/C(O)=C/OC(=O)F  0.37
C/C(=C/O)OC(=O)F  0.49
CC1=COC(O)(F)O1  0.57
CC(=O)[C@H]1O[C@]1(O)F  1.21

C[C@]12CC[C@H](C1)[C@H](O)S2  0.00
CC1(SC=O)CCCC1  0.21
C[C@]1(S)CC[C@@H](C=O)C1  0.38
CC1=C[C@H]([C@H](O)S)CC1  0.62
C=C1CC[C@@H]([C@H](O)S)C1  0.85

C#C/C=C/C=C/CC  0.00
C#C[C@H]1C=C[C@@H]1CC  0.64
C#CC/C=C\C1CC1  0.65
C#CCC=C=CCC  0.82
C=C=CC1C=C1CC  1.45